Loss of isocyanic acid, calculated barrier and reaction energy (gas phase, no zero-point energy; products apart; closed-shell steps only; machine-learned potential, ±0.03 eV)

barrier, reaction energy in eV
CC/N=C(/C)C(N)=O → C/C=N/CC.N=C=O: 3.52, 0.58
C[Si](C)(C)[C@H]1C[C@@H]1/C=C\C(N)=O → C=C[C@H]1C[C@@H]1[Si](C)(C)C.N=C=O: 3.18, 0.88
C=C(C)N(CC)C(N)=O → C=C(C)NCC.N=C=O: 2.08, 0.81
C[Si](C)(C)[C@H]1C[C@@H]1/C=C/C(N)=O → C=C[C@H]1C[C@@H]1[Si](C)(C)C.N=C=O: 3.24, 0.82
C[C@H](C#N)[C@](N)(S)OC#N → CC(C#N)C(=N)S.N=C=O: 0.41, -0.53
BO/C=N/SC(N)=O → BO/C=N/S.N=C=O: 2.19, 0.69